Computed reactions, easiest found (gas phase, no zero-point energy; reactants and products apart; closed-shell steps only; ±3 kJ/mol)

Reactions of C#CC#CNC.C1=NOC=NS1
1. C#CC(=C=NC)C1NOC=NS1; barrier 107 kJ/mol; ΔE -105 kJ/mol  (addition)

* * *

Reactions of C=C[C@@H](S)[C@H](C)CC#N
1. C/C=C/C#N.C/C=C\S; barrier 236 kJ/mol; ΔE 86 kJ/mol
2. C=C[C@H]1SC(=N)C[C@H]1C; barrier 256 kJ/mol; ΔE -24 kJ/mol
3. C/C=C/S.C=CCC#N; barrier 257 kJ/mol; ΔE 103 kJ/mol
4. C[C@@H]1C=C=NCC[C@H]1S; barrier 272 kJ/mol; ΔE 115 kJ/mol
5. C=C[C@H]1SN[C]C[C@H]1C; barrier 275 kJ/mol; ΔE 198 kJ/mol
6. C=C=N.C=CC(S)C=C; barrier 304 kJ/mol; ΔE 221 kJ/mol
7. C=C[C@@H](S)[C@H](C)C=C=N; barrier 396 kJ/mol; ΔE 115 kJ/mol
8. C=C1C(=N)C[C@@H](C)[C@@H]1S; barrier 399 kJ/mol; ΔE -10 kJ/mol